Computed reactions and their energies (gas phase, electronic energies; products apart; machine-learned potential, ±0.7 kcal/mol)

C=C([C@@H](C)O)[C@:1](C)([SH:2])[O:3]C → C=C(C(C)O)[C:1](C)=[S:2].C[OH:3] (loss of methanol): broken C1–O3, S2–H4; formed O3–H4; ΔE 10.5 kcal/mol

CO[C@](C)([C:2]([C@@H](C)O)=[CH2:1])[SH:3] → CO[C@]1(C)[C@:2]([C@@H](C)O)([CH3:1])[S:3]1 (rearrangement): broken S3–H4; formed C1–H4, C2–S3; ΔE -8.6 kcal/mol

C=C([C@@H](C)O)[C@:1](OC)([CH3:2])[SH:3] → C=C(C(C)O)[C:1](OC)=[CH2:2].[SH2:3] (loss of hydrogen sulfide): broken C1–S3, C2–H4; formed S3–H4; ΔE 16.4 kcal/mol

C=C([C@](C)(S)OC)[C@@H:1]([CH3:2])[OH:3] → C=C(C(C)(S)OC)[CH:1]=[CH2:2].[OH2:3] (loss of water): broken C1–O3, C2–H4; formed O3–H4; ΔE 13.6 kcal/mol

C=C([C@@H](C)O)[C@:1](OC)([CH3:2])[SH:3] → C=C(C(C)O)[C:1](OC)=[S:3].[CH4:2] (loss of methane): broken C1–C2, S3–H4; formed C2–H4; ΔE 2.6 kcal/mol

C=[C:1]([C@](C)(S)OC)[C@@H:2](C)[OH:3] → C=[CH:1]C(C)(S)OC.C[CH:2]=[O:3] (loss of acetaldehyde): broken C1–C2, O3–H4; formed C1–H4; ΔE 13.8 kcal/mol